Computed reactions, easiest found (electronic energies, gas phase; reactants and products apart; closed-shell steps only; machine-learned potential)

reaction, reaction energy, barrier (kJ/mol)
CS(=O)(=O)c1ccc(C(N)=O)cc1 >> C=S(=O)(O)c1ccc(C(N)=O)cc1  201 ± 4  268 ± 4
C=C/C(=C\C=O)SCC >> CCSC1=CCOC=C1  -10 ± 3  83 ± 3
C=C/C(=C\C=O)SCC >> C/C=C(\C=C=O)SCC  3 ± 3  137 ± 3
C=C/C(=C\C=O)SCC >> C=C=C(/C=C\O)SCC  78 ± 3  151 ± 3
C=C/C(=C\C=O)SCC >> CCSC1=CCC1C=O  35 ± 3  154 ± 3
C=C/C(=C\C=O)SCC >> C=C.C=CC(=S)CC=O  105 ± 3  211 ± 3
C=C/C(=C\C=O)SCC >> CCSC1(/C=C\O)C=C1  169 ± 3  275 ± 3
C=C/C(=C\C=O)SCC >> C=CC(=C=CO)SCC  92 ± 3  303 ± 3
C[C@@]1(N)/C(=C\N)C(=S)[C@H]1O >> C/C(N)=C(C=[NH2+])\C([S-])=C\O  69 ± 9  87 ± 3
C[C@@]1(N)/C(=C\N)C(=S)[C@H]1O >> CC(=N)C(O)C(S)=C=CN  76 ± 3  192 ± 3
C[C@@]1(N)/C(=C\N)C(=S)[C@H]1O >> CC(N)/C(=C\N)C(=S)C=O  -28 ± 3  351 ± 3
N=C=C(Br)CN.NC/C=C\CF >> N#C[C@@](Br)(CN)[C@H](CF)CCN  -207 ± 4  92 ± 4